Calculated barriers (electronic energies, gas phase; machine-learned potential, ±0.7 kcal/mol)

Start: CC(=O)OC(COC(F)(F)F)c1ccc(F)cc1

| product | barrier (kcal/mol) | kind |
|---|---|---|
| CC(=O)O.Fc1ccc(/C=C\OC(F)(F)F)cc1 | 54 | loss of acetic acid |
| COC(COC(F)(F)F)c1ccc(F)cc1.[C-]#[O+] | 109 | loss of carbon monoxide |

Start: CCC(CN)OC(C)=O

| product | barrier (kcal/mol) | kind |
|---|---|---|
| CC(=O)O.CC/C=C\N | 53 | loss of acetic acid |
| C/C=C\CN.CC(=O)O | 54 | loss of acetic acid |
| CC(=O)O.CCCC=N | 57 | loss of acetic acid |
| C=C(O)OC(CC)CN | 75 | [1,3] hydrogen shift |
| C=C=O.CCC(O)CN | 76 | loss of ketene |
| C.CCC1CNC(=O)O1 | 85 | loss of methane |
| C=N.CCCOC(C)=O | 109 |  |

Start: CC(=O)OC(C)S(C)(=O)=O

| product | barrier (kcal/mol) | kind |
|---|---|---|
| C=CS(C)(=O)=O.CC(=O)O | 54 | loss of acetic acid |
| C=S1(=O)OC(C)(O)OC1C | 60 |  |
| C=S(=O)(O)C(C)OC(C)=O | 63 | [1,3] hydrogen shift |
| CC1=S(C)(=O)OC(C)(O)O1 | 66 |  |
| CC(=O)OC(C)=S(C)(=O)O | 69 | [1,3] hydrogen shift |
| C=C(O)OC(C)S(C)(=O)=O | 77 | [1,3] hydrogen shift |

Start: COC(CC(=O)O)OC(C)=O

| product | barrier (kcal/mol) | kind |
|---|---|---|
| CC(=O)O.CO/C=C\C(=O)O | 44 | loss of acetic acid |
| C=C=O.COC(O)CC(=O)O | 73 | loss of ketene |
| C=C(O)OC(CC(=O)O)OC | 74 | [1,3] hydrogen shift |
| COC(C=C(O)O)OC(C)=O | 75 | [1,3] hydrogen shift |
| COC(C)OC(C)=O.O=C=O | 78 | loss of carbon dioxide |
| COC(C=C=O)OC(C)=O.O | 80 | loss of water |
| [CH]OC(CC(O)O)OC(C)=O | 91 |  |
| CC(=O)COC(O)CC(=O)O | 93 |  |

Start: CC(=O)OC(CC(C)(C)C)OC(C)=O

| product | barrier (kcal/mol) | kind |
|---|---|---|
| CC(=O)OC(C)=O.CC(C)(C)CC=O | 40 |  |
| C=C(C)C.CC(=O)OC(C)OC(C)=O | 109 |  |

Start: C#CC(Cc1cccs1)OC(C)=O

| product | barrier (kcal/mol) | kind |
|---|---|---|
| CC(=O)OC=C=CCc1cccs1 | 44 | [3,3] sigmatropic shift |
| C#C/C=C/c1cccs1.CC(=O)O | 50 | loss of acetic acid |
| C=C=C(Cc1cccs1)OC(C)=O | 63 |  |
| CC1OC=C=C(Cc2cccs2)O1 | 84 |  |
| CC(=O)O[C@H]1C=C[C@H]2C=CSC2=C1 | 101 |  |

Start: CC(=O)OC(CN)Cc1ccco1

| product | barrier (kcal/mol) | kind |
|---|---|---|
| CC(=O)NCC(O)Cc1ccco1 | 51 |  |
| C=N.CC(=O)OCCc1ccco1 | 110 |  |

Start: CC(=O)OC(C)c1ccncc1

| product | barrier (kcal/mol) | kind |
|---|---|---|
| C=Cc1ccncc1.CC(=O)O | 51 | loss of acetic acid |
| CC(=O)OC(C)C1=C=CN=CC1 | 108 |  |